Calculated relative energies of isomers, eV (gas phase, electronic energies; best shapes found; ±0.02 eV)

isomer,energy
C=C(C)C=C=S,0.00
C=CC(C)=C=S,0.04
C=C1CCC1=S,0.14
CC1C=CC1=S,0.20
C=C1CC=C1S,0.44
C[C@]12C[C@@H]1C2=S,0.88
CC12CC1=C2S,2.28

---

isomer,energy
CC1(C)CSN=CN1,0.00
CC1CNC=NSC1,0.45
C=C(C)CS/N=C/N,0.75
C=C(C)CSNC=N,0.79
C=C1CNCNSC1,0.94
C=C(C)[CH-][SH+]NC=N,2.72

---

isomer,energy
COc1scc(C)c1S,0.00
COC1SC=C(C)C1=S,0.36
COC1=[S+]CC(C)=C1[S-],0.94

---

isomer,energy
CC(=C=NN)C=S,0.00
Cc1[c-][n+](N)sc1,0.30
CC([C]S)=C=NN,1.98

---

isomer,energy
CC1CC[SiH2]C1,0.00
C[C@H]1C[SiH2][C@@H]1C,0.74
C=CC(C)C[SiH3],1.04

---

isomer,energy
CC#CCC(Br)C=O,0.00
CC#C/C=C/C(O)Br,0.21
C=C=C=CCC(O)Br,0.68